Calculated reaction energies (gas phase, electronic energies; reactants and products apart; closed-shell steps only; ±0.8 kcal/mol)

reaction, reaction energy (kcal/mol)
CNOC(N)=S.S=C=NCBr>>CNOC(=S)N/C(S)=N\CBr  +1.2
CNOC(N)=S.S=C=NCBr>>CNOC(N)(S)C(=S)/N=C\Br  +15.9
CN1[C@@H](O)S[C@@](C)(N)[C@H]1SN>>CN[C@H](SN)[C@](C)(N)SC=O  +5.6
CN1[C@@H](O)S[C@@](C)(N)[C@H]1SN>>CN(C=O)[C@H](SN)[C@](C)(N)S  -2.8
CN1[C@@H](O)S[C@@](C)(N)[C@H]1SN>>CC(=N)C(SN)N(C)C=S.O  +15.6
CN1[C@@H](O)S[C@@](C)(N)[C@H]1SN>>CC(=N)[C@@H](SN)N(C)[C@@H](O)S  +19.1
CN1[C@@H](O)S[C@@](C)(N)[C@H]1SN>>C=C1S[C@H](O)N(C)[C@@H]1SN.N  +18.6
CC[C@@H]1C=CS[C@]1(Cl)CCl>>CCc1ccsc1CCl.Cl  -5.3
CC[C@@H]1C=CS[C@]1(Cl)CCl>>C=C.ClCC1(Cl)C=CCS1  +26.5
CC[C@@H]1C=CS[C@]1(Cl)CCl>>CC[C@@H]1[C@H](C=S)[C@]1(Cl)CCl  +24.1
CC[C@@H]1C=CS[C@]1(Cl)CCl>>CC/C(=C/C=S)C(Cl)CCl  +14.4
CC(C)(C)C/C(O)=C/SN>>CC(C)(C)CC(=O)C=S.N  +5.8
CC(C)(C)C/C(O)=C/SN>>CC(C)(C)/C=C(/O)C=S.N  +9.8
CC(C)(C)C/C(O)=C/SN>>CC(C)(C)C=C=CSN.O  +31.8